Computed barriers and reaction energies (electronic energies, gas phase; relative to separate molecules; products in contact; closed-shell steps only; from a machine-learned potential)

O=[N+:2]([c:1]1cc(Br)on1)[O-:3]>>O=[N:2][O:3][c:1]1cc(Br)on1
broken C1–N2; formed C1–O3
barrier 253 ± 3 kJ/mol; energy change -27 ± 3 kJ/mol

O=[N+:4]([O-])[c:3]1cc(Br)[o:1][n:2]1>>Br/C(=C/[C:3]#[N:2])[O-:1].O=[N+:4]=O
broken O1–N2, C3–N4
barrier 258 ± 9 kJ/mol; energy change 46 ± 9 kJ/mol

O=[N+:2](c1cc(Br)o[n:1]1)[O-:3]>>O=[N+:2]=c1cc(Br)o[n:1]1[O-:3]
broken N2–O3; formed N1–O3
barrier 359 ± 3 kJ/mol; energy change 124 ± 3 kJ/mol

* * *

C=[C:3]=[N:4]CCl.CO[CH:1]=C=[N:2]N>>C=[C:3]1[N:2](N)[C][CH:1](OC)[N:4]1CCl
formed C1–N4, N2–C3
barrier 92 ± 3 kJ/mol; energy change -123 ± 3 kJ/mol